Computed reactions and barriers (electronic energies, gas phase; reactants and products apart; closed-shell steps only; ±3 kJ/mol)

reactant: BrC1NO[CH:2]=[N:1]1.ClCO/[CH:4]=C/[NH2:3]
product: ClCO[C@H:4](C=[NH:3])[C@H:2]1ON[C@H](Br)[NH:1]1
bonds: broken N3–H5; formed N1–H5, C2–C4
reaction energy: -60 kJ/mol
barrier: 148 kJ/mol

reactant: Br[CH:1]1N=[CH:2]ON1.N/[CH:3]=[CH:4]/OCCl
product: N[C@@H:3]([C@@H:2]1N=[C:1](Br)NO1)[CH2:4]OCCl
bonds: broken C1–H5; formed C2–C3, H5–C4
reaction energy: -88 kJ/mol
barrier: 217 kJ/mol

reactant: C[C@@H](C[C@@H:2]([CH3:1])[F:3])OCF
product: CC(C[CH:2]=[CH2:1])OCF.[FH:3]
bonds: broken C1–H4, C2–F3; formed F3–H4
reaction energy: 71 kJ/mol
barrier: 251 kJ/mol

reactant: C[C@H](OCF)[CH2:3][C@@H:1](C)[F:2]
product: CC(OCF)/[CH:3]=[CH:1]/C.[FH:2]
bonds: broken C1–F2, C3–H4; formed F2–H4
reaction energy: 68 kJ/mol
barrier: 253 kJ/mol

reactant: C[C@@H](F)[CH2:1][C@H:2](C)[O:3]CF
product: CC(F)/[CH:1]=[CH:2]/C.FC[OH:3]
bonds: broken C1–H4, C2–O3; formed O3–H4
reaction energy: 83 kJ/mol
barrier: 276 kJ/mol

reactant: C[C@@H](F)C[C@H:1]([CH3:2])[O:3]CF
product: CC(F)C[CH:1]=[CH2:2].FC[OH:3]
bonds: broken C1–O3, C2–H4; formed O3–H4
reaction energy: 89 kJ/mol
barrier: 278 kJ/mol

reactant: C[C@@H](F)C[C@H:1](C)[O:2][CH2:3][F:4]
product: C[C@@H](F)C[C@H:1](C)[F:4].[O:2]=[CH2:3]
bonds: broken C1–O2, C3–F4; formed C1–F4
reaction energy: 65 kJ/mol
barrier: 307 kJ/mol

reactant: C[C@@H](F)C[C@H:1](C)[O:2][CH2:3]F
product: CC(F)C[C:1](C)=[O:2].F[CH3:3]
bonds: broken C1–H4, O2–C3; formed C3–H4
reaction energy: 32 kJ/mol
barrier: 375 kJ/mol

reactant: CB(CC(=O)[O:2][OH:3])C[PH2:1]
product: CB(CC(=O)[OH:2])C[PH2:1]=[O:3]
bonds: broken O2–O3, O3–H4; formed P1–O3, O2–H4
reaction energy: -367 kJ/mol
barrier: 94 kJ/mol

reactant: C[B:1](C[PH2:2])C[C:3](=O)[O:4]O
product: C[B-:1]1(C[C:3]#[O+])C[PH:2]1.O[OH:4]
bonds: broken P2–H5, C3–O4; formed B1–P2, O4–H5
reaction energy: 244 kJ/mol
barrier: 209 kJ/mol